Isomers by computed energy, kcal/mol (electronic energies, gas phase; best shapes found; ±0.9 kcal/mol)

C=C[C@@H]1C[C@H](CCO)[C@@H]2CON1O2 < C=C[C@@H](CCO)C[C@@H](C=C)[N+](=O)[O-] < C=C[C@@H](CCO)C[C@@H](C=C)ON=O < C=CC(C/C=C/CON=O)CCO
0.0, 2.5, 4.8, 7.1